Calculated reaction energies (gas phase, electronic energies; relative to separate molecules; products apart, ions in contact; closed-shell steps only; machine-learned potential)

reaction, reaction energy (kcal/mol)
C#CCCBr.NO>>C=C(CCBr)ON,-33 ± 1
C#CCCBr.NO>>NO/C=C/CCBr,-30 ± 1
COCBr.NO>>COC[NH2+]O.[Br-],-14 ± 1
COCBr.NO>>C[OH+]CON.[Br-],32 ± 1
CSCBr.NO>>CSC[NH2+]O.[Br-],-13 ± 1
CSCBr.NO>>C/[S+]=C\Br.N.[OH-],48 ± 2
CSCBr.NO>>CON.SCBr,11 ± 1